[R]COC(C)=S: computed barriers for 9 substituents R (gas phase, electronic energies; products apart; closed-shell steps only; lowest routes found; from a machine-learned potential, ±0.02 eV)

R = 2-oxopropyl: CC(=O)CCOC(C)=S → CC(=O)CC=O.C[C]S

barrier, reaction energy (eV)
bromo: 3.40, +2.74
4-chlorophenyl: 3.58, +2.86
2-oxopropyl: 3.82, +3.08
chloromethyl: 3.83, +3.11
methyl: 3.83, +3.02
carboxymethyl: 3.88, +3.11
cyclopropyl: 3.88, +2.91
methoxymethyl: 3.90, +3.08
dihydroxyboryl: 4.02, +3.24